Calculated reactions, lowest barriers found (gas phase, no zero-point energy; reactants and products apart; closed-shell steps only; from a machine-learned potential)

**Cc1ccccc1.c1ccoc1**

| product | barrier (kJ/mol) | reaction energy (kJ/mol) | kind |
|---|---|---|---|
| C[C@]12C=C[C@H](C=C1)[C@@H]1OC=C[C@@H]12 | 178 ± 3 | 64 ± 2 | [4+2] cycloaddition |
| Cc1ccc(C2C=CCO2)cc1 | 241 ± 2 | -17 ± 2 | addition |
| CC1=CCC=CC1c1ccco1 | 248 ± 3 | 33 ± 2 | addition |
| CC1=CCC=CC1c1ccoc1 | 273 ± 2 | 39 ± 2 | addition |

**B.CC#Cc1ccccc1**

| product | barrier (kJ/mol) | reaction energy (kJ/mol) | kind |
|---|---|---|---|
| BC1C=CC=CC1=C=CC | 127 ± 3 | -6 ± 3 | addition |
| BC(C)=C=C1C=CC=CC1 | 149 ± 3 | -24 ± 3 | addition |
| BC1C=CCC=C1C#CC | 156 ± 3 | 0 ± 3 | addition |

**Br.CC(C)(C)c1ccccc1**

| product | barrier (kJ/mol) | reaction energy (kJ/mol) | kind |
|---|---|---|---|
| CC(C)(C)C1(Br)C=CCC=C1 | 143 ± 4 | 56 ± 4 | addition |
| CC(C)(C)C1(Br)C=CC=CC1 | 158 ± 4 | 57 ± 4 | addition |
| CC(C)(C)[C@H]1C=C[C@H](Br)C=C1 | 160 ± 4 | 58 ± 4 | addition |
| CC(C)(C)C1=CC=CC(Br)C1 | 163 ± 3 | 42 ± 4 | addition |
| CC(C)(C)C1=CC(Br)CC=C1 | 163 ± 3 | 46 ± 3 | addition |
| CC(C)(C)C1=CC=CCC1Br | 164 ± 4 | 48 ± 4 | addition |
| CC(C)(C)C1=CCC(Br)C=C1 | 173 ± 4 | 47 ± 4 | addition |
| CC(C)(C)[C@@H]1C=CC=C[C@H]1Br | 176 ± 3 | 58 ± 3 | addition |

**CC(C)(C)c1ccccc1**

| product | barrier (kJ/mol) | reaction energy (kJ/mol) | kind |
|---|---|---|---|
| CC(C)(C)C1=C=CC=CC1 | 450 ± 2 | 311 ± 2 | [1,5] hydrogen shift |

**C=C(S)C#CNCC**

| product | barrier (kJ/mol) | reaction energy (kJ/mol) | kind |
|---|---|---|---|
| CCNC#CC(C)=S | 209 ± 2 | -35 ± 2 | [1,3] hydrogen shift |
| C=C.C=C(S)C=C=N | 209 ± 2 | 33 ± 2 | loss of ethylene |
| CCN=C=C=C(C)S | 253 ± 2 | -18 ± 2 | [1,5] hydrogen shift |
| C=C1S/C1=C/NCC | 260 ± 2 | -15 ± 2 |  |
| C=C(S)C1=CN1CC | 301 ± 2 | 137 ± 2 |  |

**C=[N+](C)[O-].c1ccccc1**

| product | barrier (kJ/mol) | reaction energy (kJ/mol) | kind |
|---|---|---|---|
| CN1C[C@@H]2C=CC=C[C@@H]2O1 | 107 ± 3 | 11 ± 3 | [3+2] cycloaddition |

**CP(C)C.O=[N+]([O-])c1ccccc1**

| product | barrier (kJ/mol) | reaction energy (kJ/mol) | kind |
|---|---|---|---|
| CP1(C)(C)ON(c2ccccc2)O1 | 78 ± 4 | -65 ± 4 | [3+1] cycloaddition |
| CP(C)(C)=O.O=Nc1ccccc1 | 124 ± 9 | -177 ± 4 | substitution at oxygen |
| CP(C)(C)(ON=O)c1ccccc1 | 134 ± 4 | -18 ± 4 |  |
| CP(C)CC1([N+](=O)[O-])C=CCC=C1 | 322 ± 4 | 47 ± 4 | addition |
| CP(C)C[C@H]1C=C[C@H]([N+](=O)[O-])C=C1 | 331 ± 4 | 58 ± 4 | addition |

**O=Cc1ccccc1.c1ccoc1**

| product | barrier (kJ/mol) | reaction energy (kJ/mol) | kind |
|---|---|---|---|
| O=CC1=CC=C[C@@H]2[C@H]1[C@@H]1C=C[C@H]2O1 | 155 ± 2 | 71 ± 2 | [4+2] cycloaddition |
| O=CC1=C[C@@H]2C=C[C@H]1[C@H]1OC=C[C@@H]21 | 158 ± 2 | 55 ± 2 | [4+2] cycloaddition |
| O=C[C@]12C=C[C@H](C=C1)[C@@H]1OC=C[C@@H]12 | 165 ± 2 | 79 ± 2 | [4+2] cycloaddition |
| O=CC1=C[C@@H]2[C@H](C=C1)[C@@H]1C=C[C@H]2O1 | 165 ± 2 | 80 ± 2 | [4+2] cycloaddition |
| O=CC1=C[C@@H]2C=C[C@H]1[C@@H]1OC=C[C@H]21 | 168 ± 2 | 54 ± 2 | [4+2] cycloaddition |
| O=CC1=C[C@@H]2C=C[C@H]1[C@H]1C=CO[C@@H]21 | 177 ± 2 | 55 ± 2 | [4+2] cycloaddition |
| O=C[C@]12C=C[C@H](C=C1)[C@@H]1C=CO[C@@H]12 | 181 ± 2 | 80 ± 2 | [4+2] cycloaddition |
| O=C(c1ccccc1)C1C=CCO1 | 215 ± 2 | -21 ± 2 | addition |
| O=Cc1cccc(C2C=CCO2)c1 | 239 ± 2 | -18 ± 2 | addition |
| O=CC1(c2ccco2)C=CCC=C1 | 266 ± 2 | 60 ± 2 | addition |
| O=C=C1C=CC=C[C@@H]1[C@@H]1C=COC1 | 270 ± 2 | 119 ± 2 | addition |
| C1=CC/C(=C\Oc2ccco2)C=C1 | 299 ± 2 | 103 ± 2 | addition |
| O[C@@H](c1ccccc1)[C@@H]1C=C=CO1 | 332 ± 2 | 244 ± 2 | addition |

**CC(=O)/N=C\OC(F)(F)F**

| product | barrier (kJ/mol) | reaction energy (kJ/mol) | kind |
|---|---|---|---|
| CC(=O)/N=C\F.O=C(F)F | 220 ± 3 | 38 ± 3 |  |

**CC1=C(C#CF)C(C)(N)O1**

| product | barrier (kJ/mol) | reaction energy (kJ/mol) | kind |
|---|---|---|---|
| C=C1OC(C)(N)C1=C=CF | 190 ± 3 | -55 ± 3 | [1,5] hydrogen shift |
| CC(=N)OC(C)=C=C=CF | 208 ± 3 | -46 ± 3 |  |
| C=C(N)C(=C=CF)C(C)=O | 221 ± 3 | -118 ± 3 |  |

**C=[N+]=[N-].c1ccccc1**

| product | barrier (kJ/mol) | reaction energy (kJ/mol) | kind |
|---|---|---|---|
| C1=C[C@@H]2CN=N[C@@H]2C=C1 | 113 ± 3 | -14 ± 3 | [3+2] cycloaddition |
| C=[N+]1[N-][C@H]2C=C[C@@H]1C=C2 | 201 ± 3 | 145 ± 3 | [4+2] cycloaddition |
| C=NN1[C@@H]2C=CC=C[C@@H]21 | 203 ± 3 | 106 ± 3 | cycloaddition |
| C#[N+][N-]C1C=CC=CC1 | 249 ± 3 | 163 ± 3 | addition |
| [CH][N+](=[N-])C1C=CC=CC1 | 446 ± 3 | 393 ± 3 | addition |

**CS(=O)(=O)c1ccc([N+](=O)[O-])cc1**

| product | barrier (kJ/mol) | reaction energy (kJ/mol) | kind |
|---|---|---|---|
| CS(=O)(=O)c1ccc(ON=O)cc1 | 264 ± 4 | -1 ± 4 | [1,2] shift of a group |